Isomers by computed energy, kJ/mol (gas phase, no zero-point energy; best shapes found)

O=C[C@H]1C=C[C@H](O)C[C@@H]1F  0
O[C@H]1CC2=C(CO2)[C@@H](F)C1  103 ± 3
OCC1=C=C[C@H](O)C[C@@H]1F  215 ± 3

COCCC#[O+]  0
C=C(O)/C=[O+]\C  16 ± 1
C/[O+]=C(/C)C=O  35 ± 1
C/[O+]=C\C(C)=O  53 ± 1
C[O+]=C=C(C)O  141 ± 1
COCC1=[O+]C1  190 ± 1

C=C1CC2(C)CCCN2S1  0
C#CCC1(C)CCCN1S  133 ± 3
C#CCC(=C)CCCNS  208 ± 3

C/N=N/C1(S)CCC=C1[SiH3]  0
C=NNC1(S)CCC=C1[SiH3]  11 ± 3
CNN1SC12CCC=C2[SiH3]  63 ± 3
CNN1[C@H]2CC[C@]1(S)C2=[SiH2]  202 ± 3